Calculated start, saddle point and product (electronic energies, gas phase; ±0.8 kcal/mol)

CO[C@@H]1CC(O)(O)[C@@H](C)B1C → C/C=C(\O)CC(OC)B(C)O

26
reactant, positions in Å
C 0.61 2.86 -1.90
O 0.18 1.51 -1.91
C -0.01 0.99 -0.61
C 1.27 0.82 0.23
C 0.88 -0.22 1.27
O 0.09 0.46 2.22
O 2.05 -0.74 1.86
C 0.05 -1.27 0.51
C -0.71 -2.27 1.38
B -0.69 -0.44 -0.60
C -1.80 -0.90 -1.58
H 1.58 2.97 -1.42
H -0.12 3.49 -1.38
H 0.68 3.19 -2.93
H -0.69 1.65 -0.05
H 2.06 0.40 -0.40
H 1.63 1.72 0.71
H -0.33 -0.19 2.80
H 1.82 -1.48 2.42
H 0.78 -1.82 -0.10
H -0.06 -2.82 2.05
H -1.23 -3.00 0.76
H -1.48 -1.77 1.98
H -2.63 -0.19 -1.58
H -1.40 -0.87 -2.60
H -2.19 -1.90 -1.40

26
transition state, 10.9 kcal/mol above the reactant
C 1.03 2.11 -2.39
O 0.39 0.99 -1.82
C 0.01 1.21 -0.47
C 1.22 1.09 0.50
C 0.95 -0.23 1.14
O -0.86 0.38 1.61
O 1.56 -0.53 2.26
C 0.29 -1.19 0.24
C -0.06 -2.52 0.87
B -0.90 -0.02 0.09
C -2.33 -0.37 -0.50
H 1.95 2.37 -1.85
H 0.37 2.99 -2.38
H 1.29 1.86 -3.42
H -0.46 2.19 -0.38
H 2.17 1.02 -0.04
H 1.30 1.87 1.24
H -1.27 -0.30 2.14
H 1.41 -1.46 2.46
H 0.87 -1.29 -0.67
H 0.81 -3.10 1.19
H -0.59 -3.14 0.15
H -0.72 -2.41 1.73
H -3.02 0.47 -0.38
H -2.26 -0.59 -1.57
H -2.79 -1.24 -0.02

26
product, -24.4 kcal/mol relative to the reactant
C 1.05 1.52 -2.19
O -0.06 0.92 -1.57
C -0.27 1.36 -0.23
C 0.88 1.07 0.73
C 1.16 -0.38 0.99
O -1.91 1.05 1.61
O 1.95 -0.51 2.10
C 0.72 -1.42 0.28
C 1.03 -2.85 0.64
B -1.65 0.78 0.30
C -2.68 0.05 -0.64
H 1.99 1.15 -1.78
H 1.02 2.61 -2.09
H 1.00 1.26 -3.25
H -0.38 2.46 -0.25
H 1.80 1.56 0.41
H 0.62 1.52 1.69
H -2.76 0.71 1.89
H 2.17 -1.44 2.21
H 0.16 -1.21 -0.62
H 2.04 -3.14 0.35
H 0.34 -3.52 0.13
H 0.92 -3.03 1.71
H -3.05 0.76 -1.38
H -2.20 -0.74 -1.20
H -3.54 -0.36 -0.11

Changing bonds at start, saddle and product (Å; atoms numbered as listed): C5-O6 1.42, 1.96, 3.44; C8-B10 1.57, 1.67, 3.24; O6-B10 3.06, 1.57, 1.36